Dissociation: 9 computed examples (gas phase, no zero-point energy; products in contact; closed-shell steps only)

(barrier, reaction energy; kcal/mol)
CC[N+](C)(C)CN | C=[NH2+].CCN(C)C | 37.2 ± 0.5 | +34.8 ± 0.5
NCC(N)(Cl)CN | NCC(=[NH2+])CN.[Cl-] | 18.5 ± 0.5 | +10.6 ± 0.5
CC1(OOS)CC1 | CC1([O-])CC1.O=[SH+] | 2.9 ± 0.5 | -2.9 ± 2.1
CC1=C(/C(Cl)=C(/Cl)ON=S)S1 | CC1=C(/C(Cl)=C(\[O-])Cl)S1.N#[S+] | 4.5 ± 2.1 | -22.4 ± 2.1
C=C=C(C(C)C)C(C)(N)Br | C=C=C(C(C)=[NH2+])C(C)C.[Br-] | 13.0 ± 0.7 | +3.6 ± 0.8
CC[N+](C)(C)CSC | C=[S+]C.CCN(C)C | 46.8 ± 0.6 | +44.9 ± 0.6
CC[N+](C)(C)CS | C=[SH+].CCN(C)C | 55.8 ± 0.5 | +53.8 ± 0.5
CC[N+](C)(C)CC1CC1 | CCN(C)C.[CH2+]C1CC1 | 60.3 ± 0.6 | +58.2 ± 0.6
C=C(O)ON1PN=C=C1S | C=C([O-])O.SC1=C=[N+]=[PH]=N1 | 2.6 ± 2.1 | -46.3 ± 2.1